Easiest calculated reactions found for C#CC1C=CCC1, by partner (gas phase, electronic energies; relative to separate molecules)

| partner | products | barrier (kcal/mol) | reaction energy (kcal/mol) |
|---|---|---|---|
| phosphaethene | CPC=C=C1C=CCC1 | 13.3 ± 0.6 | -37.9 ± 0.7 |
| formonitrile oxide | C1=CC(c2cnoc2)CC1 | 14.8 ± 0.7 | -78.7 ± 0.7 |
| 1,3-butadiene | C1=CCC(C2C=CCC2)=CC1 | 24.5 ± 0.5 | -59.0 ± 0.4 |
| vinyl alcohol | C#C[C@H]1CCC[C@@H]1CC=O | 27.6 ± 0.4 | -31.8 ± 0.4 |
| imidazole | C#C[C@H]1CC[C@@H]2[C@H]1[C@H]1N=C[C@@H]2N1 | 27.9 ± 0.8 | -5.7 ± 0.8 |
| hydrogen bromide | C#C[C@H]1CC[C@H](Br)C1 | 29.3 ± 0.6 | -21.1 ± 0.6 |
| N,N-dimethylvinylamine | CN(C)CCC=C=C1C=CCC1 | 30.3 ± 0.9 | -25.5 ± 0.9 |
| cyclopentadiene | C1=CC(/C=C/C2C=CCC2)C=C1 | 35.1 ± 0.5 | -36.6 ± 0.5 |
| formic acid | OC(O)C=C=C1C=CCC1 | 36.5 ± 0.4 | -6.5 ± 0.4 |
| hydrogen sulfide | C#C[C@H]1CC[C@H](S)C1 | 44.6 ± 0.6 | -19.6 ± 0.6 |
| phosphine | C#C[C@H]1CC[C@H](P)C1 | 44.7 ± 0.6 | -23.3 ± 0.6 |
| dimethylamine | C#C[C@H]1CC[C@@H](N(C)C)C1 | 46.7 ± 0.7 | -19.6 ± 0.7 |
| ethanol | CCO/C=C/C1C=CCC1 | 53.0 ± 0.4 | -31.9 ± 0.4 |